Isomers by computed energy, eV (electronic energies, gas phase; best shapes found; machine-learned potential)

CC/C(C)=C(/CNO)N=O < CCC(C)/C(C[NH+]=O)=N/[O-] < CC[C@@H](C)[C@H](CN=O)N=O
0.00, 0.37 ± 0.09, 0.41 ± 0.09

COB(S)C(=O)Br < COC(=O)B(S)Br < COC1(Br)OB1S
0.00, 0.13 ± 0.02, 1.72 ± 0.02

C=C(Br)C1(F)NC1=O < FC1=C(Br)CC12NO2 < C=C(Br)/C(F)=C1/NO1
0.00, 1.86 ± 0.02, 2.15 ± 0.02

C/N=C1/COCOC(Cl)C1 < CNC1=COCOC(Cl)C1 < CNC(/C=C/Cl)=C/OCO
0.00, 0.06 ± 0.03, 0.69 ± 0.03

COCCC1N=N1 < CO[C@@H]1C[C@H]2NN21 < COCCC#[N+][NH-] < COC[C@@H]1[C@@H]2NN12
0.00, 0.44 ± 0.02, 0.59 ± 0.02, 1.40 ± 0.02

C=C1COC(C)N1CC < C=C(C)N(CC)CC=O < C=COC/C(C)=N\CC
0.00, 0.31 ± 0.03, 0.63 ± 0.03

CC1CCNCP1C < C=NCP(C)C(C)C < C=CCCNCPC
0.00, 0.68 ± 0.02, 1.13 ± 0.02

C=[N+]=[N-] < C1N=N1 < C#[N+][NH-] < [CH][NH+]=[N-]
0.00, 0.43 ± 0.01, 1.04 ± 0.01, 3.87 ± 0.01

O=C1CNN=CN1 < CC(=O)NC=[N+]=[N-] < C=C(O)NC=[N+]=[N-] < CC12NC=NN1O2
0.00, 1.00 ± 0.02, 2.06 ± 0.02, 2.46 ± 0.02

C[C@@H]1CC(=O)[C@@H]1/C=C/O < C=CCC(=O)/C=C/CO < C=CC/C(O)=C/C=C/O < C[C@@H]1C[C@]1(C=O)/C=C/O < C[C@@H]1C=C(O)[C@@H]1/C=C/O
0.00, 0.12 ± 0.02, 0.22 ± 0.02, 0.24 ± 0.02, 0.63 ± 0.02